[1,5] shift of a group, calculated (gas phase, no zero-point energy; closed-shell steps only)

(barrier, reaction energy; kcal/mol)
C=C/C=C1\[C@H](C)[C@H]1NN | CC1CC=C/C1=C\NN | 30.9 ± 2.1 | -36.4 ± 0.6
[O-]OCC1CC1 | [CH2-]C1COOC1 | 37.6 ± 0.3 | 13.1 ± 0.2
ClC#COC1=CB1 | B=C1C=C(Cl)[C]O1 | 47.8 ± 0.6 | 4.7 ± 0.6
CC#C/C(CC)=C(\F)C=S | C=C(C#CC)/C(F)=C\SC | 63.2 ± 0.7 | 5.2 ± 0.7
CC=C=C(N=C=O)OC | C#C/C(=N\C(C)=O)OC | 76.2 ± 0.6 | 2.8 ± 0.6
C=NC#CPC | CCN=C=C=P | 85.1 ± 0.4 | 1.7 ± 0.4